Calculated barriers (electronic energies, gas phase; relative to separate molecules; closed-shell steps only)

CCN1C[NH:1]C(=[O:2])OC1=O → CCN1C[N:1]=C([OH:2])OC1=O ([1,3] hydrogen shift): broken N1–H3; formed O2–H3; barrier 2.08 ± 0.03 eV

CC[N:1]1C[NH:2][C:3](=O)[O:4][C:5]1=O → CC[NH:1]C[N:2]=[C:3]=O.O=[C:5]=[O:4] (loss of carbon dioxide): broken N1–C5, N2–H6, C3–O4; formed N1–H6; barrier 2.69 ± 0.03 eV

CCN1C[NH:1][C:2](=O)[O:3]C1=O → CCN(C[N:1]=[C:2]=O)C(=O)[OH:3] (rearrangement): broken N1–H4, C2–O3; formed O3–H4; barrier 2.71 ± 0.03 eV

---

C/[CH:1]=[C:2]1/OCC1[OH:3] → C[CH2:1][C@:2]12OC[C@H]1[O:3]2 (rearrangement): broken O3–H4; formed C1–H4, C2–O3; barrier 2.48 ± 0.01 eV

C/C=[C:1]1/[O:2][CH2:3][CH:4]1O → CC=[C:1]=[O:2].O[CH:4]=[CH2:3] (retro-[2+2] cycloaddition): broken C1–C4, O2–C3; barrier 2.90 ± 0.01 eV

---

CC[N:3]([CH:2](C)C(C)=[CH2:1])[CH2:4]C → CC([CH3:1])=[CH:2]C.CC/[N:3]=[CH:4]/C (fragmentation): broken C2–N3, C4–H5; formed C1–H5; barrier 2.09 ± 0.03 eV

CC[N:3]([CH:2](C)C(C)=[CH2:1])[CH2:4]C → CC([CH3:1])=[CH:2]C.CC/[N:3]=[CH:4]\C (fragmentation): broken C2–N3, C4–H5; formed C1–H5; barrier 2.57 ± 0.03 eV

C=C(C)C(C)[N:1](CC)[CH2:2][CH3:3] → C=C(C)C(C)[NH:1]CC.[CH2:2]=[CH2:3] (loss of ethylene): broken N1–C2, C3–H4; formed N1–H4; barrier 2.97 ± 0.03 eV

---

C1=C[CH2:5]C(=[NH:4])N1.O=C[C:1]12O[S+:3]1[CH-:2]2 → O=C[C:1]1([NH:4]c2[nH]cc[cH:5]2)O[S:3][CH2:2]1 (two become one): broken C1–S3, C5–H6; formed C1–N4, C2–H6; barrier 1.10 ± 0.04 eV

N=C1C[CH:3]=C[NH:4]1.[CH-]1[S+]2OC12[CH:2]=[O:1] → N=C1C[C@H:3]([C@@H:2](C23[CH-][S+]2O3)[OH:1])C=[N:4]1 (addition): broken N4–H5; formed O1–H5, C2–C3; barrier 1.42 ± 0.04 eV

---

CC([NH2:3])=[C:4]=CF.NC(O)O[CH:2]=[CH2:1] → CC(=[NH:3])/[C:4](=C/F)[C@@H:2](O[C@H](N)O)[CH3:1] (addition): broken N3–H5; formed C1–H5, C2–C4; barrier 1.44 ± 0.04 eV

---

O=C=C(C(=S)Cl)C(/N=C\[CH3:1])=[O:2] → O=C=C(C(=S)Cl)/C(=N/C=[CH2:1])[OH:2] ([1,5] hydrogen shift): broken C1–H3; formed O2–H3; barrier 1.54 ± 0.03 eV

---

C=C[C@@:1]([C@H](C)N(C)C)([NH2:2])[F:3] → C=C[C:1](C(C)N(C)C)=[NH:2].[FH:3] (loss of hydrogen fluoride): broken C1–F3, N2–H4; formed F3–H4; barrier 1.84 ± 0.03 eV

C=C[C@:1](F)([NH2:2])[C@H:3](C)N(C)C → C=C[C:1](F)=[NH:2].CN(C)[CH2:3]C (fragmentation): broken C1–C3, N2–H4; formed C3–H4; barrier 4.22 ± 0.03 eV

C[C@H](N(C)[CH3:3])[C@](N)(F)[CH:2]=[CH2:1] → C[C@@H]1N(C)[CH2:3][CH2:1][CH2:2][C@@]1(N)F (rearrangement): broken C3–H4; formed C1–C3, C2–H4; barrier 4.41 ± 0.03 eV

C=[CH:1][C@:2](F)([C@@H](C)N(C)C)[NH2:3] → C=[CH2:1].CC(N(C)C)[C:2](F)=[NH:3] (loss of ethylene): broken C1–C2, N3–H4; formed C1–H4; barrier 4.59 ± 0.03 eV

---

CC[C@H:1]1NCC[C@@H:2]1[O:3]C → CC[C:1]1=[CH:2]CCN1.C[OH:3] (loss of methanol): broken C1–H4, C2–O3; formed O3–H4; barrier 3.11 ± 0.03 eV

CC[C@@H]1[C@@H](OC)[CH2:2]C[NH:1]1 → CC[C@@H]1[C@@H](OC)[CH-:2]C[NH2+:1]1 (hydrogen shift): broken C2–H3; formed N1–H3; barrier 3.12 ± 0.03 eV

C1C[C@H]([O:2][CH3:3])[C@@H](C[CH3:1])N1 → C1C[C@H]([OH:2])[C@@H](C[CH2:1][CH3:3])N1 (rearrangement): broken C1–H4, O2–C3; formed C1–C3, O2–H4; barrier 4.80 ± 0.03 eV